[1,4] hydrogen shift, calculated barrier and reaction energy (gas phase, electronic energies; closed-shell steps only)

barrier, reaction energy in kJ/mol
CC(C)=C(N=O)C(=O)CF → C=C(C)/C([NH+]=O)=C(\[O-])CF: 134 ± 3, -17 ± 3
C/C(S)=C1\NN=C1Cl → C/C([S-])=C1\[NH+]=NC1Cl: 216 ± 2, 59 ± 2
FC=C=NCCl → FCC#[N+][CH-]Cl: 246 ± 2, 60 ± 2
OCO/C=C\Br → O/C=[O+]/[CH-]CBr: 319 ± 2, 190 ± 9
CS/C=C(/C)Br → C=[S+][CH-]C(C)Br: 354 ± 9, 127 ± 2
NCN(N)C1=CPC1 → NC[NH+](N)C1=C[P-]C1: 338 ± 9, 205 ± 2